Computed reactions, easiest found (electronic energies, gas phase; products apart; closed-shell steps only; machine-learned potential)

{"reactant": "O=C1CCCC1CCO", "reactions_kcal_mol": [{"product": "O[C@]12CCC[C@H]1CCO2", "barrier": 38.5, "reaction_energy": -4.0, "error": 0.4}, {"product": "C=CC1CCCC1=O.O", "barrier": 69.7, "reaction_energy": 14.1, "error": 0.4, "type": "loss of water"}, {"product": "CCCC1CCOC1=O", "barrier": 74.1, "reaction_energy": -9.6, "error": 0.4}, {"product": "OCCC1CCC=C1O", "barrier": 75.5, "reaction_energy": 11.8, "error": 0.4, "type": "[1,3] hydrogen shift"}, {"product": "OCCC1=C(O)CCC1", "barrier": 78.5, "reaction_energy": 11.4, "error": 0.4, "type": "[1,3] hydrogen shift"}, {"product": "O=C1CCCCCCO1", "barrier": 85.5, "reaction_energy": -3.9, "error": 0.4}, {"product": "CCCC(=C=O)CCO", "barrier": 86.1, "reaction_energy": 25.4, "error": 0.4}, {"product": "O=C=CCCCCCO", "barrier": 86.5, "reaction_energy": 26.1, "error": 0.5}, {"product": "O=CCC/C=C/CCO", "barrier": 90.7, "reaction_energy": 25.7, "error": 0.4}, {"product": "C=O.CC1CCCC1=O", "barrier": 95.0, "reaction_energy": 20.0, "error": 0.4, "type": "loss of formaldehyde"}, {"product": "C=CC/C(O)=C\\CCO", "barrier": 95.7, "reaction_energy": 32.1, "error": 2.0}]}


{"reactant": "N#CC[C@H]1CC[C@@H](Cl)C1=O", "reactions_kcal_mol": [{"product": "Cl.N#CCC1CC=CC1=O", "barrier": 63.3, "reaction_energy": 11.1, "error": 0.7, "type": "loss of hydrogen chloride"}, {"product": "N#CCC1=C(O)C(Cl)CC1", "barrier": 77.3, "reaction_energy": 6.0, "error": 0.7, "type": "[1,3] hydrogen shift"}, {"product": "N#CCC1CCC(Cl)=C1O", "barrier": 83.6, "reaction_energy": 6.1, "error": 0.7, "type": "[1,3] hydrogen shift"}, {"product": "N#CCCCCC(Cl)=C=O", "barrier": 86.2, "reaction_energy": 27.1, "error": 0.7}, {"product": "N=C=C[C@H]1CC[C@@H](Cl)C1=O", "barrier": 94.1, "reaction_energy": 27.1, "error": 0.7}]}


{"reactant": "O=C1[C@H](CF)CC[C@@H]1Br", "reactions_kcal_mol": [{"product": "C=C1CCC(Br)C1=O.F", "barrier": 59.1, "reaction_energy": 10.3, "error": 0.6, "type": "loss of hydrogen fluoride"}, {"product": "Br.O=C1C=CCC1CF", "barrier": 60.9, "reaction_energy": 13.9, "error": 0.7, "type": "loss of hydrogen bromide"}, {"product": "O=C1C[C@@H](Br)C[C@H]1CF", "barrier": 69.8, "reaction_energy": -1.5, "error": 0.6}, {"product": "OC1=C(CF)CCC1Br", "barrier": 75.3, "reaction_energy": 7.0, "error": 0.7, "type": "[1,3] hydrogen shift"}, {"product": "OC1=C(Br)CCC1CF", "barrier": 80.8, "reaction_energy": 7.5, "error": 0.6, "type": "[1,3] hydrogen shift"}, {"product": "O=C=C(Br)CCCCF", "barrier": 83.7, "reaction_energy": 27.2, "error": 0.6}]}


{"reactant": "COC(=O)[C@H]1CC[C@H](OC)C1=O", "reactions_kcal_mol": [{"product": "C=O.COC(=O)C1CCC=C1O", "barrier": 59.1, "reaction_energy": 17.0, "error": 0.5, "type": "loss of formaldehyde"}, {"product": "CO/C(O)=C1\\CCC(OC)C1=O", "barrier": 63.1, "reaction_energy": 6.9, "error": 0.5, "type": "[1,3] hydrogen shift"}, {"product": "CO.COC1CCC(=C=O)C1=O", "barrier": 70.5, "reaction_energy": 34.3, "error": 0.5, "type": "loss of methanol"}, {"product": "C.COC(=O)C1CCC(=O)C1=O", "barrier": 88.9, "reaction_energy": 1.9, "error": 2.1, "type": "loss of methane"}, {"product": "C=CC(C(=O)OC)/C(O)=C/OC", "barrier": 90.1, "reaction_energy": 27.9, "error": 2.1}]}